[2,3] sigmatropic shift: 12 computed examples (gas phase, no zero-point energy; ±3 kJ/mol)

reaction energy, barrier in kJ/mol
C=CC(C=O)S(C)=O → CSOC/C=C/C=O: -1, 80
C=CC(C#N)S(C)=O → CSOC/C=C/C#N: 2, 85
C=CC(SC)S(C)=O → CS/C=C/COSC: 13, 92
C=CC(C(C)C)S(C)=O → CSOC/C=C/C(C)C: 10, 96
C=CC(Br)S(C)=O → CSOC/C=C/Br: 16, 100
C=CC(c1cccs1)S(C)=O → CSOC/C=C\c1cccs1: 11, 100
C=CC(c1ccco1)S(C)=O → CSOC/C=C\c1ccco1: 6, 101
C=CC(C1CC1)S(C)=O → CSOC/C=C/C1CC1: 20, 107
C=CCS(C)=O → C=CCOSC: 22, 113
C=CC(C1CC1)S(C)=O → CSOC/C=C\C1CC1: 19, 114
C=CC(CO)S(C)=O → CSOC/C=C/CO: 34, 125
C=CC([N+](=O)[O-])S(C)=O → CS(=O)/C=C/CON=O: -6, 172